Ring closure (ring of 5), calculated barrier and reaction energy (electronic energies, gas phase; closed-shell steps only)

(barrier, reaction energy; kJ/mol)
[N-]=[N+]=Nc1ccc(C2CC2)cc1 | C1=CC2=NN=NC2C=C1C1CC1 | 186 ± 4 | 102 ± 4
[N-]=[N+]=Cc1ccc(C(N)=O)cc1 | NC(=O)C1=CC2N=NC=C2C=C1 | 152 ± 4 | 87 ± 4
NSCC(N)=C=S | NC1=C([S-])[NH2+]SC1 | 41 ± 2 | -9 ± 2
[N-]=[N+]=NC(=O)c1ccc(Br)cc1 | Brc1ccc(-c2nnno2)cc1 | 79 ± 4 | 58 ± 4
CC(=O)Oc1ccc(C=[N+]=[N-])cc1 | CC(=O)OC1=CC2N=NC=C2C=C1 | 152 ± 4 | 83 ± 4
CC(ON)C(N)=C=S | CC1O[NH2+]C([S-])=C1N | 29 ± 2 | -27 ± 2
NC1CNB1OC(=S)Cl | [S-][C@]1(Cl)[NH2+][C@@H]2CNB2O1 | 124 ± 3 | 120 ± 3
[N-]=[N+]=Nc1ccc(Br)cc1 | BrC1=CC2N=NN=C2C=C1 | 188 ± 3 | 109 ± 3
[N-]=[N+]=NC(=O)c1ccc(C(=O)O)cc1 | O=C(O)c1ccc(-c2nnno2)cc1 | 79 ± 4 | 57 ± 4
Cl/C=C\c1ccco1 | Cl[C@H]1C=C2C=C[C@@H]1O2 | 491 ± 9 | 309 ± 2
C=CCC(=O)/C=C(\[O-])Cc1ccco1 | O=C1C[CH-]CC1C(=O)Cc1ccco1 | 206 ± 3 | 168 ± 3
N=NC(F)(Cl)C(=S)Br | FC1(Cl)[N-]N[S+]=C1Br | 126 ± 9 | 75 ± 3